Isomers by computed energy, kcal/mol (gas phase, no zero-point energy; best shapes found)

| isomer | energy |
|---|---|
| CC(=O)[C@@H]1C[C@]1(C)CS | 0.0 |
| C[C@@]12CSC[C@@H](O)[C@@H]1C2 | 0.3 ± 0.6 |
| C=C(O)[C@H](C)[C@@]1(C)CS1 | 2.8 ± 0.6 |
| C=C(O)CCC1(C)CS1 | 4.1 ± 0.6 |
| C=C(C)C/C=C(\O)CS | 7.4 ± 0.6 |
| C=C(O)[C@@H]1C[C@]1(C)CS | 13.0 ± 0.6 |
| C[C@H](CS)C[C@H]1CC1=O | 23.9 ± 0.6 |

| isomer | energy |
|---|---|
| CC(=O)c1cc([SiH3])cn1C | 0.0 |
| C#C/C=C(/C(C)=O)N(C)[SiH3] | 41.0 ± 0.7 |
| C/N=C(/C=C=C[SiH3])C(C)=O | 52.6 ± 0.7 |
| C=[NH+]/C(C=C=C[SiH3])=C(/C)[O-] | 65.6 ± 0.7 |

| isomer | energy |
|---|---|
| CC(=C=S)CB(N)S | 0.0 |
| CC1=C(SN)B(S)C1 | 36.3 ± 0.6 |
| C=C(C)/C(=B\S)SN | 64.2 ± 0.6 |

| isomer | energy |
|---|---|
| CC(=O)n1cccc1O | 0.0 |
| CC(=O)Oc1ccc[nH]1 | 1.7 ± 0.6 |
| CC(=O)N/C=C\C=C=O | 20.7 ± 0.6 |
| CC(=O)/N=C/C=C\C=O | 30.0 ± 0.6 |

| isomer | energy |
|---|---|
| CCC(=N)C(C)CC | 0.0 |
| C/C=C(/N)C(C)CC | 5.3 ± 0.6 |
| CC[C@@H]1C[C@]1(N)CC | 15.2 ± 0.6 |
| C/C=C(/[NH3+])[C-](C)CC | 73.2 ± 0.6 |
| C/[C-]=C(/[NH3+])C(C)CC | 75.5 ± 0.6 |

| isomer | energy |
|---|---|
| C=C1[C@H](C)COC[C@@H]1S | 0.0 |
| C=C(C(C)C)C(S)C=O | 3.6 ± 0.6 |
| C=C(C)C(=C)C(S)CO | 11.5 ± 0.6 |
| C=C(S)C(=C)C(C)CO | 11.8 ± 0.7 |
| C=C(C=S)C(C)COC | 17.8 ± 0.6 |

| isomer | energy |
|---|---|
| C=C1OSC(=O)OC1=O | 0.0 |
| O=C1CC2(OS2)OC1=O | 13.8 ± 0.6 |
| O=C=C1COC(=O)SO1 | 24.3 ± 0.6 |

| isomer | energy |
|---|---|
| CC1N=C/C1=C/N | 0.0 |
| C[C@@H]1N=C[C@H]1C=N | 0.7 ± 0.5 |
| CC1NC=C1C=N | 2.4 ± 0.5 |
| C/C=N/C=C=CN | 9.4 ± 0.5 |
| CC1=NC=C1CN | 34.0 ± 0.5 |

| isomer | energy |
|---|---|
| CC1C=CC(=O)O1 | 0.0 |
| CC1C=COC1=O | 5.2 ± 0.3 |
| COc1ccco1 | 26.7 ± 0.3 |
| CO/C=C\C=C=O | 43.1 ± 0.3 |

| isomer | energy |
|---|---|
| CCC(=N)CBO | 0.0 |
| CCC1CBON1 | 39.2 ± 0.5 |
| C=[BH-]O/[NH+]=C/CC | 96.2 ± 0.5 |